Isomers, calculated energies in kcal/mol (gas phase, no zero-point energy; best shapes found; from a machine-learned potential, ±0.5 kcal/mol)

C=CCC1C=COC=C1  0
C1=CC(C2CC2)C=CO1  5
C=C/C(=C\C=O)C1CC1  8

C[C@@H]1CC[C@@H](C=[NH2+])C1  0
C[C+]1CCC(CN)C1  26
CC1CC[C+](CN)C1  31

C[C@@H](SN)[C@@H]1C=C(O)CC1  0
CCC(=O)/C=C\C(C)SN  4
CCC(O)=C=CC(C)SN  27

BrC1C=COC=C1  0
BrC1C=CC=CO1  1
BrC1=CC=COC1  6
BrC1=C[C@@H]2O[C@@H]2C1  16

Cn1cccn1  0
CN/C=C\C#N  3
CN/C=C/C#N  3
C/N=C/CC#N  6
C=CN(C)C#N  16
C/N=C/C1C=N1  48

CCC(=O)C1(C)CS1  0
CC/C(O)=C(\C)C=S  1
CCC(=O)/C(C)=C\S  1